Easiest reactions found, calculated (gas phase, electronic energies; relative to separate molecules; products apart, ions in contact; closed-shell steps only; machine-learned potential)

Reactant: CC[C@H]1S[C@@H]1P
Product: CCC(S)C=P
Reaction energy: +17 ± 2 kJ/mol
Barrier: 200 ± 2 kJ/mol

Reactant: CC[C@H]1S[C@@H]1P
Product: CCC(P)C=S
Reaction energy: +11 ± 2 kJ/mol
Barrier: 232 ± 9 kJ/mol

Reactant: CC[C@H]1S[C@@H]1P
Product: C/C=C/C(P)S
Reaction energy: +19 ± 2 kJ/mol
Barrier: 253 ± 2 kJ/mol

Reactant: CC[C@H]1S[C@@H]1P
Product: C/C=C\C(P)S
Reaction energy: +24 ± 2 kJ/mol
Barrier: 257 ± 2 kJ/mol

Reactant: CC[C@H]1S[C@@H]1P
Product: CCC12[PH3]C1S2
Reaction energy: +284 ± 2 kJ/mol
Barrier: 412 ± 9 kJ/mol

* * *

Reactant: CCNC(Cl)(Cl)NN
Product: CCN/C(Cl)=[NH+]/N.[Cl-]
Reaction energy: -30 ± 2 kJ/mol
Barrier: 46 ± 2 kJ/mol

Reactant: CCNC(Cl)(Cl)NN
Product: CCN/C(Cl)=N/N.Cl
Reaction energy: +16 ± 2 kJ/mol
Barrier: 210 ± 2 kJ/mol

Reactant: CCNC(Cl)(Cl)NN
Product: CCNC(N)(Cl)NCl
Reaction energy: +2 ± 2 kJ/mol
Barrier: 267 ± 2 kJ/mol

* * *

Reactant: FC#CC#CN1NO1.N=CC(O)(F)P
Product: O[C@](F)(P)[C@@H]1NC(F)=C=C=C1N1NO1
Reaction energy: -123 ± 4 kJ/mol
Barrier: 58 ± 4 kJ/mol

Reactant: FC#CC#CN1NO1.N=CC(O)(F)P
Product: O[C@](F)(P)[C@@H]1NC(N2NO2)=C=C=C1F
Reaction energy: -93 ± 4 kJ/mol
Barrier: 105 ± 5 kJ/mol

Reactant: FC#CC#CN1NO1.N=CC(O)(F)P
Product: N=CC(F)(P)O/C(F)=C/C#CN1NO1
Reaction energy: -174 ± 4 kJ/mol
Barrier: 199 ± 4 kJ/mol

* * *

Reactant: C/C=C1/OC(C)(CC)C1=O
Product: C/C=C(/C)C(=O)/C(O)=C\C
Reaction energy: -7 ± 2 kJ/mol
Barrier: 242 ± 2 kJ/mol

Reactant: C/C=C1/OC(C)(CC)C1=O
Product: C=C(CC)C(=O)/C(O)=C\C
Reaction energy: -15 ± 2 kJ/mol
Barrier: 245 ± 2 kJ/mol

Reactant: C/C=C1/OC(C)(CC)C1=O
Product: CC#CC(=O)C(C)(O)CC
Reaction energy: +32 ± 2 kJ/mol
Barrier: 357 ± 2 kJ/mol

* * *

Reactant: C=C1[C@H](Br)[C@]1(C)OCC
Product: C=C=CC(C)(Br)OCC
Reaction energy: -53 ± 3 kJ/mol
Barrier: 178 ± 3 kJ/mol

Reactant: C=C1[C@H](Br)[C@]1(C)OCC
Product: CC1=C(C)C1Br.CC=O
Reaction energy: +16 ± 3 kJ/mol
Barrier: 207 ± 3 kJ/mol

Reactant: C=C1[C@H](Br)[C@]1(C)OCC
Product: C#CC(C)(CBr)OCC
Reaction energy: -29 ± 3 kJ/mol
Barrier: 305 ± 9 kJ/mol

* * *

Reactant: C[C@](Cl)(O[SiH3])[C@@H](F)[SiH3]
Product: C/C(=C/F)O[SiH3].[SiH3]Cl
Reaction energy: -33 ± 2 kJ/mol
Barrier: 131 ± 2 kJ/mol

Reactant: C[C@](Cl)(O[SiH3])[C@@H](F)[SiH3]
Product: C/C(Cl)=C\F.[SiH3]O[SiH3]
Reaction energy: -52 ± 2 kJ/mol
Barrier: 164 ± 2 kJ/mol

Reactant: C[C@](Cl)(O[SiH3])[C@@H](F)[SiH3]
Product: C[C@@](F)(O[SiH3])[C@@H]([SiH3])Cl
Reaction energy: -42 ± 2 kJ/mol
Barrier: 180 ± 3 kJ/mol

Reactant: C[C@](Cl)(O[SiH3])[C@@H](F)[SiH3]
Product: C[C@]([SiH3])(Cl)[C@H](F)O[SiH3]
Reaction energy: -31 ± 2 kJ/mol
Barrier: 361 ± 2 kJ/mol

* * *

Reactant: CCC(=S)CCl.NSC1=CP1Cl
Product: CC/C(=C\Cl)S[C@H]1[C@H](SN)P1Cl
Reaction energy: -98 ± 4 kJ/mol
Barrier: 89 ± 4 kJ/mol

Reactant: CCC(=S)CCl.NSC1=CP1Cl
Product: C/C=C(/CCl)S[C@H]1[C@H](SN)P1Cl
Reaction energy: -106 ± 4 kJ/mol
Barrier: 89 ± 4 kJ/mol

Reactant: CCC(=S)CCl.NSC1=CP1Cl
Product: CC/C(=C/Cl)S[C@H]1[C@H](SN)P1Cl
Reaction energy: -100 ± 4 kJ/mol
Barrier: 105 ± 4 kJ/mol

Reactant: CCC(=S)CCl.NSC1=CP1Cl
Product: CCC(=S)NSC1=CP1Cl.CCl
Reaction energy: -40 ± 4 kJ/mol
Barrier: 289 ± 4 kJ/mol

* * *

Reactant: C/C=N/O[C@H](C)C#C[C@H](C)O
Product: CC=C=C([C@@H](C)N=O)[C@H](C)O
Reaction energy: +21 ± 3 kJ/mol
Barrier: 172 ± 3 kJ/mol

Reactant: C/C=N/O[C@H](C)C#C[C@H](C)O
Product: C=CC#CC(C)O.CCN=O
Reaction energy: +131 ± 3 kJ/mol
Barrier: 256 ± 3 kJ/mol

Reactant: C/C=N/O[C@H](C)C#C[C@H](C)O
Product: C#CC(C)O/N=C/C.CC=O
Reaction energy: +65 ± 3 kJ/mol
Barrier: 336 ± 3 kJ/mol